Lowest calculated barriers found (gas phase, electronic energies; products apart; closed-shell steps only; ±2 kJ/mol)

**C[C@H]1C=C[C@H](C)C1N**
  CC1=CC(C)C=C1.N   ΔE = +38 kJ/mol, activation energy 285 kJ/mol
  C.CC1=CC=CC1N   ΔE = +70 kJ/mol, activation energy 327 kJ/mol
  CC/C=C\C(C)C=N   ΔE = +55 kJ/mol, activation energy 402 kJ/mol